Computed reactions, easiest found (electronic energies, gas phase; products apart; closed-shell steps only; machine-learned potential, ±0.03 eV)

reactant: C=C(CC(C)CC)/N=C(/C)F
product: C=C=NC(=C)CC(C)CC.F
barrier: 2.48 eV
reaction energy: 1.27 eV